Calculated relative energies of isomers, kJ/mol (gas phase, electronic energies; best shapes found; ±2 kJ/mol)

C=C1COPC1=C  0
C1OC2=C1CPC2  120
C=C(CO)C1=PC1  120
CC1=C(C=P)OC1  137
C=C(CO)C1=[PH]=C1  157
C=C1COC12CP2  157
C[C@]12CO[C@]13CP23  197

---

C=C1CCC(=O)C1S  0
C[C@]12CC=C(O)[C@H]1S2  22
C=C1CC[C@]2(O)S[C@H]12  28
C=C1CC=C(O)C1S  37
C[C@]12C[C@H]1C(=O)[C@H]2S  99
C[C@]12C[C@H]1C(=O)[C@@H]2S  99